Isomers by computed energy, kcal/mol (gas phase, electronic energies; best shapes found; machine-learned potential, ±0.6 kcal/mol)

isomer,energy
C[C@@H]1C=C[C@@H](S)C1=O,0.0
C[C@@H]1C=C[C@H]2S[C@@]12O,10.3
C=CC(C)C(=O)C=S,20.9